Computed reactions, easiest found (gas phase, electronic energies; relative to separate molecules; machine-learned potential)

{
  "reactant": "CC1=C2CN[C@H]2[C@H]1CO",
  "reactions_kcal_mol": [
    {
      "product": "C/C(=C/CO)C1=CNC1",
      "barrier": 29.9,
      "reaction_energy": -29.1,
      "error": 0.6,
      "type": "ring opening"
    },
    {
      "product": "C[C@H]1[C@H](CO)[C@@H]2N3C[C@@]123",
      "barrier": 70.2,
      "reaction_energy": 1.7,
      "error": 0.6
    }
  ]
}

{
  "reactant": "C[C@H]1[C@H](O)[C@@]12ONS2",
  "reactions_kcal_mol": [
    {
      "product": "CC1C(O)C12OS2=N",
      "barrier": 24.9,
      "reaction_energy": -17.1,
      "error": 2.1,
      "type": "[1,2] shift of a group"
    },
    {
      "product": "C[C@H]1[C@H](O)C([O-])=S1#[NH+]",
      "barrier": 26.0,
      "reaction_energy": -43.8,
      "error": 2.1
    }
  ]
}

{
  "reactant": "C=C(O)/C(=C\\C(=O)CC)CC",
  "reactions_kcal_mol": [
    {
      "product": "CC/C(O)=C/C1(CC)CC1=O",
      "barrier": 33.4,
      "reaction_energy": 23.4,
      "error": 0.4
    },
    {
      "product": "CC/C(O)=C/C1(C(C)=O)CC1",
      "barrier": 58.1,
      "reaction_energy": 5.6,
      "error": 2.1
    },
    {
      "product": "C/C=C(/C=C(\\O)CC)C(C)=O",
      "barrier": 59.5,
      "reaction_energy": -1.2,
      "error": 2.0
    },
    {
      "product": "C=C(O)/C(=C/C)CC(=O)CC",
      "barrier": 79.3,
      "reaction_energy": 0.2,
      "error": 0.5,
      "type": "[1,3] hydrogen shift"
    }
  ]
}

{
  "reactant": "C=C(S)C1CC1.C=C1[C@H](C)[C@H]1O",
  "reactions_kcal_mol": [
    {
      "product": "C[C@@H]1[C@@H](O)[C@@]1(C)CC(=S)C1CC1",
      "barrier": 21.2,
      "reaction_energy": -46.2,
      "error": 0.8,
      "type": "addition"
    }
  ]
}